Calculated barriers (gas phase, electronic energies; relative to separate molecules)

# CCC(C#CCO)CS

| product | barrier (kcal/mol) |
|---|---|
| C=S.CCC=C=CCO | 44.9 ± 0.6 |
| C=C.OCC=C=CCS | 60.5 ± 0.6 |
| C=C(C#CCO)CC.S | 73.1 ± 0.6 |
| C=S.CCCC#CCO | 80.2 ± 0.6 |
| C#CC(CC)CS.C=O | 90.5 ± 0.7 |

---

# O=C=NC1=C2CC2N1C(=O)Cl

| product | barrier (kcal/mol) |
|---|---|
| O=C=NC#CC/C=N\C(=O)Cl | 21.9 ± 0.8 |

---

# CC(C=N)C=O.CSC1(Cl)CN1

| product | barrier (kcal/mol) |
|---|---|
| CS[C@@]1(Cl)CN1[C@H](O)[C@H](C)C=N | 30.9 ± 0.8 |
| CS[C@@](C)(Cl)NC(=N)[C@H](C)C=O | 68.6 ± 2.2 |